[2,3] sigmatropic shift, calculated (gas phase, no zero-point energy; ±0.7 kcal/mol)

(barrier, reaction energy; kcal/mol)
C=CC(OC(=O)CC(F)F)[N+](=O)[O-] | O=NOC/C=C/OC(=O)CC(F)F | 39.5 | 1.4
C=CC(OC(C)=O)[N+](=O)[O-] | CC(=O)O/C=C/CON=O | 38.1 | 1.5
C=C(/C=C/OC)S(C)=O | C=C=CC(OC)OSC | 34.9 | 15.2
C=C(/C=C/OC)[N+](=O)[O-] | C=C=CC(OC)ON=O | 43.1 | 11.9
C=CC(OC(=O)C[Si](C)(C)C)[N+](=O)[O-] | C[Si](C)(C)CC(=O)O/C=C/CON=O | 41.4 | 2.6
C=CC(OC(=O)CF)S(C)=O | CSOC/C=C/OC(=O)CF | 22.9 | 2.4
C=CC(OC(=O)CCC(C)=O)S(C)=O | CSOC/C=C/OC(=O)CCC(C)=O | 23.2 | 3.2
C=CC(=C)[N+](=O)[O-] | C=C=CCON=O | 51.1 | 13.7
OOCC1=CCSOO1 | O=C(COO)C1CS1=O | 0.9 | -50.7
C=CC(OC(=O)CCN)[N+](=O)[O-] | NCCC(=O)O/C=C/CON=O | 40.3 | 3.7